Isomers, calculated energies in kcal/mol (electronic energies, gas phase; best shapes found; machine-learned potential)

O=C(CCCl)C(F)=S  0.0
CC(Cl)C(=O)C(F)=S  0.7 ± 0.6
C/C(Cl)=C(\O)C(F)=S  2.8 ± 0.6

---

CN(C)/C=C/CF  0.0
CN(C)[C@@H]1C[C@H]1F  12.6 ± 0.5
C[NH+](C)/C=[C-]/CF  57.0 ± 0.5

---

C=C(C)/C(F)=C/C  0.0
C=C(C)/C(F)=C\C  4.0 ± 0.5
CC1=C(F)C(C)C1  9.1 ± 0.5
C[C@@H]1C[C@H]2C[C@]21F  20.1 ± 0.5

---

O=C=NC(=O)C1=NOS1  0.0
O=C=NSC1=NOC1=O  7.5 ± 0.7
O=C=NC(=O)C(=S)N=O  8.6 ± 0.7
O=C=NSC(=C=O)N=O  16.9 ± 0.7
N#COC(=O)C(=S)N=O  35.7 ± 2.1
N#COC1(N=O)SC1=O  46.9 ± 0.7
O=C=C=NOC(=O)N=S  62.5 ± 2.1
O=C1ON=C2SN1C2=O  70.1 ± 0.7